Loss of formaldehyde, calculated reaction energy and barrier (gas phase, electronic energies; products apart; closed-shell steps only; machine-learned potential)

reaction energy, barrier in kcal/mol
C=C=C(CO)C(C)OC → C=C/C(=C\C)CO.C=O: -1.7 ± 0.4, 47.2 ± 0.4
CON(SC=N)C(C)=O → C/C(O)=N/SC=N.C=O: -19.1 ± 0.6, 48.7 ± 0.6
CC1(C)C(O)=CC1CO → C=O.CC1(C)C=CC1O: 25.5 ± 0.4, 57.2 ± 0.4
CCC(C)(C)COC → C=O.CCC(C)(C)C: 9.1 ± 0.3, 89.5 ± 2.0
C=C1CC(CO)C1=S → C=C1CCC1=S.C=O: 22.1 ± 0.6, 92.4 ± 0.6
CCOC(CC)(CO)CS → C=O.CCOC(CC)CS: 21.2 ± 0.7, 97.3 ± 0.7